Easiest reactions found, calculated (gas phase, no zero-point energy; relative to the pair in contact; products in contact; from a machine-learned potential, ±0.5 kcal/mol)

reactant: ClCCBr.[CH2-]C#N
product: N#CCCCCl.[Br-]
reaction energy: -61.8 kcal/mol
barrier: 8.5 kcal/mol

reactant: ClCCBr.[CH2-]C#N
product: N#CCCCBr.[Cl-]
reaction energy: -51.4 kcal/mol
barrier: 9.4 kcal/mol

reactant: ClCCBr.[CH2-]C#N
product: C=CBr.CC#N.[Cl-]
reaction energy: -32.9 kcal/mol
barrier: 12.0 kcal/mol

reactant: ClCCBr.[CH2-]C#N
product: C=C=NCCCl.[Br-]
reaction energy: -23.6 kcal/mol
barrier: 14.1 kcal/mol

reactant: ClCCBr.[CH2-]C#N
product: C=CCl.CC#N.[Br-]
reaction energy: -39.5 kcal/mol
barrier: 16.4 kcal/mol